Easiest reactions found, calculated (electronic energies, gas phase; reactants and products apart; from a machine-learned potential)

# Cl.O=C=CO

| product | barrier (kcal/mol) | reaction energy (kcal/mol) |
|---|---|---|
| O=C(Cl)CO | 7.7 ± 0.4 | -40.6 ± 0.3 |
| O=CC(O)Cl | 32.0 ± 2.0 | -32.8 ± 0.3 |
| O/C=C(\O)Cl | 35.0 ± 0.3 | -22.9 ± 0.3 |


# C#N.CC(=O)NC=C=O

| product | barrier (kcal/mol) | reaction energy (kcal/mol) |
|---|---|---|
| C/C(=N/C=C=O)OC=N | 44.1 ± 0.6 | 5.5 ± 0.6 |
| C=NC1N=C(C)OC1=O | 45.4 ± 0.7 | -21.9 ± 0.6 |
| C=C(NC=C=O)OC=N | 47.1 ± 0.7 | 19.0 ± 0.6 |
| CC(=O)N(C=N)C=C=O | 62.9 ± 0.6 | -12.2 ± 0.6 |


# C#N.CS(=O)(=O)C=C=O

| product | barrier (kcal/mol) | reaction energy (kcal/mol) |
|---|---|---|
| CS1(=O)=CC(=O)N=CO1 | 25.2 ± 0.6 | 11.4 ± 0.6 |
| CS(=O)(O)=CC(=O)C#N | 35.5 ± 0.6 | 9.5 ± 0.6 |
| CS(=O)(=CC=O)OC#N | 73.8 ± 0.7 | 29.3 ± 0.6 |
| C=NOS(C)(=O)=C=C=O | 80.3 ± 0.7 | 60.0 ± 0.6 |


# C#N.O=C=Cc1ccc(C(F)(F)F)cc1

| product | barrier (kcal/mol) | reaction energy (kcal/mol) |
|---|---|---|
| O=C1C=C2C=CC(C(F)(F)F)=CC2C=N1 | 34.7 ± 1.1 | -4.8 ± 1.1 |
| O=C1C=NC2C=C(C(F)(F)F)C=CC2=C1 | 37.3 ± 1.1 | -1.3 ± 1.1 |
| O=C=CC1=C[C@@H]2N=C[C@H]1C=C2C(F)(F)F | 43.7 ± 1.1 | 21.2 ± 1.1 |
| N#CC(=O)/C=C1/C=CC(C(F)(F)F)=CC1 | 50.0 ± 1.1 | 1.7 ± 1.1 |


# C#N.O=C=Cc1ccc(F)cc1

| product | barrier (kcal/mol) | reaction energy (kcal/mol) |
|---|---|---|
| O=C=C[C@]12C=C[C@](F)(C=C1)C=N2 | 44.2 ± 0.8 | 25.7 ± 0.9 |
| O=C=CC1=C[C@@H]2N=C[C@H]1C=C2F | 45.4 ± 0.8 | 23.9 ± 0.9 |
| O=C=C[C@]12C=C[C@](F)(C=C1)N=C2 | 45.7 ± 0.9 | 23.8 ± 0.9 |
| O=C=CC1=C[C@@H]2C=N[C@H]1C=C2F | 46.6 ± 0.8 | 23.9 ± 0.9 |
| N#C[C@]1(F)C=C[C@@H](C=C=O)C=C1 | 58.6 ± 0.8 | 15.0 ± 0.8 |
| N#C[C@]1(C=C=O)C=C[C@@H](F)C=C1 | 60.4 ± 0.8 | 14.7 ± 0.8 |
| N#CC(=O)/C=C1\C=CC(F)=CC1 | 68.7 ± 0.8 | 4.1 ± 0.9 |
| N#CC1C=C(F)C=C/C1=C\C=O | 79.8 ± 0.9 | 6.3 ± 0.8 |
| N=CC1(C=C=O)C=C=C(F)C=C1 | 99.3 ± 1.0 | 71.4 ± 0.9 |


# C#N.O=C=CB(O)O

| product | barrier (kcal/mol) | reaction energy (kcal/mol) |
|---|---|---|
| [C-]#[N+]C(=O)CB(O)O | 41.4 ± 0.6 | 0.1 ± 0.6 |
| C=C=O.N#CB(O)O | 48.4 ± 0.6 | 1.1 ± 0.6 |


# C#N.C[Si](C)(C)C=C=O

| product | barrier (kcal/mol) | reaction energy (kcal/mol) |
|---|---|---|
| [C-]#[N+]C(=O)C[Si](C)(C)C | 38.0 ± 0.6 | -5.5 ± 0.6 |
| C[Si](C)(C)C#COC=N | 42.5 ± 0.6 | 21.3 ± 0.6 |
| C[Si](C)(C)/N=C\C=C=O | 43.5 ± 0.6 | -13.1 ± 0.6 |
| C[Si](C)(C)C1C=NC1=O | 45.0 ± 0.6 | -1.2 ± 0.7 |
| C#CO/C=N\[Si](C)(C)C | 47.0 ± 0.6 | 21.5 ± 0.6 |
| C[Si](C)(C)C(=C=O)C=N | 61.9 ± 0.7 | -14.4 ± 0.6 |


# C#N.O=C=CC(F)(F)F

| product | barrier (kcal/mol) | reaction energy (kcal/mol) |
|---|---|---|
| O=C1N=CC1C(F)(F)F | 39.9 ± 0.6 | -7.0 ± 0.6 |
| N=COC#CC(F)(F)F | 48.2 ± 0.7 | 28.6 ± 0.7 |
| O=C(C=C(F)F)/N=C\F | 59.7 ± 0.7 | -4.4 ± 0.6 |


# C#N.CSC=C=O

| product | barrier (kcal/mol) | reaction energy (kcal/mol) |
|---|---|---|
| CSC#COC=N | 44.1 ± 0.5 | 22.6 ± 0.5 |
| CS/C=C(/O)C#N | 68.1 ± 0.5 | -17.8 ± 0.5 |


# C#N.C=C=O

| product | barrier (kcal/mol) | reaction energy (kcal/mol) |
|---|---|---|
| O=C1CC=N1 | 40.4 ± 0.4 | -6.9 ± 0.3 |
| [C-]#[N+]C(C)=O | 42.3 ± 0.4 | -11.2 ± 0.3 |
| C#COC=N | 47.5 ± 0.4 | 25.7 ± 0.4 |
| [C-]#[N+]C(=C)O | 67.2 ± 0.4 | 3.2 ± 0.3 |


# C#N.O=C=COC(F)(F)F

| product | barrier (kcal/mol) | reaction energy (kcal/mol) |
|---|---|---|
| O=C1N=CC1OC(F)(F)F | 34.1 ± 0.7 | -19.4 ± 0.7 |
| N=COC#COC(F)(F)F | 45.3 ± 0.7 | 23.8 ± 0.7 |
| [C-]#[N+]/C(O)=C\OC(F)(F)F | 65.4 ± 0.7 | -7.7 ± 0.7 |


# C#N.COC(=O)C=C=O

| product | barrier (kcal/mol) | reaction energy (kcal/mol) |
|---|---|---|
| CO/C(O)=C/C(=O)C#N | 26.1 ± 0.6 | -14.6 ± 0.6 |
| COC(=C=C=O)OC=N | 40.4 ± 0.7 | 26.9 ± 0.6 |
| [C-]#[N+]C(=O)CC(=O)OC | 49.7 ± 0.7 | -3.5 ± 0.6 |
| COC(=O)C#COC=N | 49.9 ± 0.7 | 30.6 ± 0.7 |
| CO/C(=C/C=O)OC#N | 60.9 ± 0.7 | 21.6 ± 0.6 |
| COC(=O)/C=C(\O)C#N | 74.8 ± 0.6 | -23.1 ± 0.6 |